Easiest reactions found, calculated (gas phase, electronic energies; reactants and products apart; closed-shell steps only; machine-learned potential)

Reactions of O=C=C1C(=O)ON2CC12

| product | barrier (kcal/mol) | reaction energy (kcal/mol) | kind |
|---|---|---|---|
| C=NC=C=C=O.O=C=O | 39 ± 1 | -28 ± 1 | loss of carbon dioxide |
| C=c1[nH]oc(=O)c1=C=O | 56 ± 1 | -13 ± 1 |  |
| O=C=C(C(=O)O)C1C=N1 | 66 ± 1 | -23 ± 1 |  |
| O=C=C1C(=O)CC1N=O | 66 ± 2 | 17 ± 1 |  |
| O=C=C1C(=O)C1CN=O | 67 ± 1 | 45 ± 1 |  |
| O=C1ON2CC=C1C2=O | 89 ± 2 | 70 ± 2 | [1,3] shift of a group |

Reactions of CO/N=C(/C)N.NC(=O)c1nc(=S)oo1

| product | barrier (kcal/mol) | reaction energy (kcal/mol) | kind |
|---|---|---|---|
| C=C(N)N(OC)C(N)(O)c1nc(=S)oo1 | 37 ± 1 | 20 ± 1 | addition |

Reactions of CCOC(=C=NC)SC(C)C

| product | barrier (kcal/mol) | reaction energy (kcal/mol) | kind |
|---|---|---|---|
| C/N=C\C(=O)SC(C)C.C=C | 48 ± 1 | -8 ± 1 | loss of ethylene |
| CC=O.CNC#CSC(C)C | 55 ± 1 | 13 ± 1 | loss of acetaldehyde |
| CC/C(=N\C)C(=O)SC(C)C | 55 ± 2 | -42 ± 1 | [1,3] shift of a group |
| C=N/[C-]=C(/OCC)[SH+]C(C)C | 64 ± 1 | 58 ± 1 | [1,5] hydrogen shift |
| C=CC.CCOC(S)=C=NC | 71 ± 1 | 27 ± 1 | loss of propene |

Reactions of CC1(F)CNNC(O)(O)C1

| product | barrier (kcal/mol) | reaction energy (kcal/mol) | kind |
|---|---|---|---|
| CC(F)(CNN)CC(=O)O | 42 ± 1 | -3 ± 1 |  |
| CC1(F)CNNC(=O)C1.O | 42 ± 1 | -1 ± 1 | loss of water |
| C=C1CNNC(O)(O)C1.F | 57 ± 1 | 17 ± 1 | loss of hydrogen fluoride |
| CC1=CC(O)(O)NNC1.F | 67 ± 1 | 17 ± 1 | loss of hydrogen fluoride |